Calculated reactions, lowest barriers found (gas phase, no zero-point energy; products apart, ions in contact)

C=C1C[C@H](C)O[C@@H](C)O1
→ C=COC(C)CC(C)=O: Ea = 217 ± 2 kJ/mol; energy change +14 ± 2 kJ/mol
→ C=CCC(=C)OC(C)O: Ea = 286 ± 2 kJ/mol; energy change +54 ± 2 kJ/mol
→ C=COC(=C)CC(C)O: Ea = 295 ± 2 kJ/mol; energy change +77 ± 2 kJ/mol
→ C=C=O.C=CC.CC=O: Ea = 301 ± 2 kJ/mol; energy change +170 ± 2 kJ/mol
→ C=C(/C=C/C)OC(C)O: Ea = 312 ± 2 kJ/mol; energy change +32 ± 2 kJ/mol
→ C=C=C[C@H](C)O[C@@H](C)O: Ea = 361 ± 2 kJ/mol; energy change +103 ± 2 kJ/mol
→ C=C(CCC)OC(C)=O: Ea = 386 ± 2 kJ/mol; energy change -48 ± 2 kJ/mol

* * *

CC1(O)N=C=CN1CN
→ C/C(O)=N\[C]/C=N/CN: Ea = 46 ± 3 kJ/mol; energy change -35 ± 3 kJ/mol  (ring opening)
→ C/C(O)=[N+](\[CH-]C#N)CN: Ea = 68 ± 9 kJ/mol; energy change -131 ± 3 kJ/mol  (ring opening)
→ C/C(O)=[N+](/[CH-]C#N)CN: Ea = 88 ± 9 kJ/mol; energy change -116 ± 3 kJ/mol  (ring opening)

* * *

CC(=O)OCC(=O)NC[SiH3]
→ CC(=O)OCC1NC[SiH2]O1: Ea = 205 ± 3 kJ/mol; energy change -72 ± 3 kJ/mol
→ CC(=O)OC/C(O)=N\C[SiH3]: Ea = 206 ± 3 kJ/mol; energy change +60 ± 3 kJ/mol  ([1,3] hydrogen shift)
→ CC1(O)OC/C(=N/C[SiH3])O1: Ea = 233 ± 3 kJ/mol; energy change +80 ± 3 kJ/mol
→ C=C1OCC(O)(NC[SiH3])O1: Ea = 240 ± 3 kJ/mol; energy change +150 ± 3 kJ/mol
→ CC(=O)N(C[SiH3])C(=O)CO: Ea = 273 ± 3 kJ/mol; energy change +36 ± 3 kJ/mol
→ C=[SiH2].CC(=O)OCC(=N)O: Ea = 318 ± 3 kJ/mol; energy change +193 ± 3 kJ/mol
→ COC(C)=O.O=C=NC[SiH3]: Ea = 368 ± 3 kJ/mol; energy change +78 ± 3 kJ/mol
→ C=O.CC(=O)C(=O)NC[SiH3]: Ea = 369 ± 3 kJ/mol; energy change +129 ± 3 kJ/mol  (loss of formaldehyde)

* * *

CSC1NC(=O)NC1=O
→ C=S.O=c1[nH]cc(O)[nH]1: Ea = 220 ± 3 kJ/mol; energy change +208 ± 3 kJ/mol
→ CSC1NC(O)=NC1=O: Ea = 226 ± 3 kJ/mol; energy change +71 ± 3 kJ/mol  ([1,3] hydrogen shift)
→ CSC1N=C(O)NC1=O: Ea = 241 ± 3 kJ/mol; energy change +69 ± 3 kJ/mol  ([1,3] hydrogen shift)
→ CSC1NC(=O)N=C1O: Ea = 248 ± 3 kJ/mol; energy change +61 ± 3 kJ/mol  ([1,3] hydrogen shift)
→ CS.O=C1C=NC(=O)N1: Ea = 253 ± 3 kJ/mol; energy change +136 ± 3 kJ/mol  (loss of methanethiol)
→ CSc1[nH]c(=O)[nH]c1O: Ea = 324 ± 3 kJ/mol; energy change +75 ± 3 kJ/mol  ([1,3] hydrogen shift)
→ O=C1N[C@]2(O)CS[C@H]1N2: Ea = 331 ± 3 kJ/mol; energy change +80 ± 3 kJ/mol
→ CSC(N=C=O)C(N)=O: Ea = 350 ± 3 kJ/mol; energy change +67 ± 3 kJ/mol
→ CSC(N)C(=O)N=C=O: Ea = 367 ± 3 kJ/mol; energy change +109 ± 3 kJ/mol

* * *

O=C(CF)NCCO
→ OC1(CF)NCCO1: Ea = 187 ± 2 kJ/mol; energy change +43 ± 2 kJ/mol
→ OCC/N=C(/O)CF: Ea = 220 ± 2 kJ/mol; energy change +80 ± 2 kJ/mol  ([1,3] hydrogen shift)
→ C=CO.N=C(O)CF: Ea = 290 ± 2 kJ/mol; energy change +125 ± 2 kJ/mol
→ OCCN/C(O)=C\F: Ea = 294 ± 2 kJ/mol; energy change +129 ± 2 kJ/mol  ([1,3] hydrogen shift)
→ C=CNC(=O)CF.O: Ea = 307 ± 2 kJ/mol; energy change +53 ± 2 kJ/mol  (loss of water)
→ N=C(CF)OCCO: Ea = 313 ± 2 kJ/mol; energy change +77 ± 2 kJ/mol  ([1,3] shift of a group)
→ CC=O.N=C(O)CF: Ea = 347 ± 2 kJ/mol; energy change +86 ± 2 kJ/mol  (loss of acetaldehyde)
→ C=O.CNC(=O)CF: Ea = 404 ± 2 kJ/mol; energy change +91 ± 2 kJ/mol  (loss of formaldehyde)
→ C=NC(=O)CF.CO: Ea = 523 ± 2 kJ/mol; energy change +172 ± 2 kJ/mol  (loss of methanol)

* * *

C=C(C)C(O)(O)C(=S)SCO
→ C=C(C)C(O)(O)C(=S)S.C=O: Ea = 121 ± 3 kJ/mol; energy change +88 ± 3 kJ/mol  (loss of formaldehyde)
→ C=C(C)C(=O)C(=S)SCO.O: Ea = 187 ± 3 kJ/mol; energy change +27 ± 3 kJ/mol  (loss of water)

* * *

CCOC(C)(F)P
→ CCOC(C)=P.F: Ea = 182 ± 2 kJ/mol; energy change +37 ± 2 kJ/mol  (loss of hydrogen fluoride)
→ C=C(P)OCC.F: Ea = 206 ± 2 kJ/mol; energy change +65 ± 2 kJ/mol  (loss of hydrogen fluoride)
→ CC(F)=P.CCO: Ea = 225 ± 2 kJ/mol; energy change +87 ± 2 kJ/mol  (loss of ethanol)
→ C=C(F)P.CCO: Ea = 313 ± 2 kJ/mol; energy change +111 ± 2 kJ/mol  (loss of ethanol)
→ C.CCOC(F)=P: Ea = 400 ± 2 kJ/mol; energy change +70 ± 2 kJ/mol  (loss of methane)

* * *

O=C(Cc1ccc(F)cc1)NCCl
→ C=NC(=O)Cc1ccc(F)cc1.Cl: Ea = 160 ± 4 kJ/mol; energy change +116 ± 4 kJ/mol  (loss of hydrogen chloride)
→ O=C1CC2(C=CC(F)=CC2)N1CCl: Ea = 323 ± 4 kJ/mol; energy change +150 ± 4 kJ/mol
→ Cc1ccc(F)cc1.O=C=NCCl: Ea = 367 ± 4 kJ/mol; energy change +88 ± 4 kJ/mol
→ FC1=C[C@H]2O/C(=N\CCl)C[C@@H]2C=C1: Ea = 400 ± 4 kJ/mol; energy change +194 ± 4 kJ/mol

* * *

CP(C)(=O)CC(=O)NCBr
→ C=[NH+]C(=O)CP(C)(C)=O.[Br-]: Ea = 159 ± 3 kJ/mol; energy change +106 ± 3 kJ/mol  (dissociation)
→ CP(C)(O)=CC(=O)NCBr: Ea = 231 ± 3 kJ/mol; energy change +126 ± 3 kJ/mol  ([1,3] hydrogen shift)
→ C=P(C)(C)O.O=C=NCBr: Ea = 248 ± 3 kJ/mol; energy change +253 ± 3 kJ/mol
→ C=P1(C)CC(O)(NCBr)O1: Ea = 319 ± 3 kJ/mol; energy change +282 ± 3 kJ/mol

* * *

N#CCc1cc(=O)[nH]c(=O)[nH]1
→ N#CCc1cc(O)nc(=O)[nH]1: Ea = 187 ± 3 kJ/mol; energy change +47 ± 3 kJ/mol  ([1,3] hydrogen shift)
→ N#CCc1cc(=O)[nH]c(O)n1: Ea = 187 ± 3 kJ/mol; energy change +36 ± 3 kJ/mol  ([1,3] hydrogen shift)
→ N#CCc1cc(=O)nc(O)[nH]1: Ea = 207 ± 3 kJ/mol; energy change +72 ± 3 kJ/mol  ([1,3] hydrogen shift)
→ N#CCC(=N)C=C=O.N=C=O: Ea = 271 ± 3 kJ/mol; energy change +239 ± 3 kJ/mol  (retro-[4+2] cycloaddition)
→ O=c1cc(C2C=N2)[nH]c(=O)[nH]1: Ea = 334 ± 9 kJ/mol; energy change +161 ± 3 kJ/mol
→ N#CCC(=N)CC(=O)N=C=O: Ea = 364 ± 3 kJ/mol; energy change +129 ± 3 kJ/mol

* * *

CC[C@H](P)[C@H](O)OC
→ CCC(P)C=O.CO: Ea = 192 ± 2 kJ/mol; energy change +52 ± 2 kJ/mol  (loss of methanol)
→ CCCP.COC=O: Ea = 335 ± 2 kJ/mol; energy change +1 ± 2 kJ/mol

* * *

O=C(CC(=O)OO)NCCO
→ O=C1CC(O)(NCCO)OO1: Ea = 157 ± 3 kJ/mol; energy change +55 ± 3 kJ/mol
→ O=C(CC1(O)NCCO1)OO: Ea = 202 ± 3 kJ/mol; energy change +37 ± 3 kJ/mol
→ CC(=O)OO.O=C=NCCO: Ea = 352 ± 3 kJ/mol; energy change +74 ± 3 kJ/mol
→ C=O.CNC(=O)CC(=O)OO: Ea = 403 ± 3 kJ/mol; energy change +90 ± 3 kJ/mol  (loss of formaldehyde)
→ C=NC(=O)CC(=O)OO.CO: Ea = 408 ± 3 kJ/mol; energy change +164 ± 3 kJ/mol  (loss of methanol)